Calculated reactions and barriers (gas phase, no zero-point energy; relative to the pair in contact; products in contact; closed-shell steps only; ±0.9 kcal/mol)

C=[N+]([O-])[O-:3].O=C1C=C([CH2:1][Cl:2])C(=O)O1>>C=[N+]([O-])[O:3][CH2:1]C1=CC(=O)OC1=O.[Cl-:2]
broken C1-Cl2; formed C1-O3
barrier 15 kcal/mol, energy change -2 kcal/mol

C=[N+]([O-])[O-:2].O=C1C=C([CH2:1]Cl)C(=O)O1>>C=[N+]([O-])[OH:2].O=C1OC([O-])=C/C1=[CH:1]/Cl
broken C1-H3; formed H3-O2
barrier 20 kcal/mol, energy change +14 kcal/mol


O=[C:2]([CH2:1][SiH3])[CH3:3].[Cl-]>>O=[C:2]=[CH2:3].[Cl-].[SiH3][CH3:1]
broken C1-C2, C3-H4; formed C1-H4
barrier 70 kcal/mol, energy change +24 kcal/mol